Calculated reactions, lowest barriers found (gas phase, electronic energies; products apart; closed-shell steps only)

# N#C[C@H]([SiH3])C[C@@H]1CO1
  C=CCC(C#N)[SiH2]O   barrier 2.48 ± 0.03 eV, ΔE = -2.28 ± 0.02 eV
  N#C[C@H]1C[C@@H]1CO[SiH3]   barrier 2.56 ± 0.02 eV, ΔE = -1.21 ± 0.02 eV
  N#CC1CCCO[SiH2]1   barrier 2.65 ± 0.03 eV, ΔE = -2.65 ± 0.02 eV
  CC(=O)CC([SiH3])C#N   barrier 2.71 ± 0.09 eV, ΔE = -1.23 ± 0.02 eV
  N#CC([SiH3])CCC=O   barrier 2.74 ± 0.09 eV, ΔE = -1.00 ± 0.02 eV
  N#CC([SiH3])/C=C\CO   barrier 2.81 ± 0.02 eV, ΔE = -0.37 ± 0.02 eV
  N#C[C@H]1C[C@H](CO)[SiH2]1   barrier 3.13 ± 0.09 eV, ΔE = -0.77 ± 0.02 eV
  C=C1CO1.N=C=C[SiH3]   barrier 3.46 ± 0.02 eV, ΔE = 2.20 ± 0.02 eV
  N=C=C([SiH3])CC1CO1   barrier 3.77 ± 0.02 eV, ΔE = 0.89 ± 0.02 eV
  [C-]#[N+][SiH2]CCC1CO1   barrier 4.12 ± 0.03 eV, ΔE = -0.39 ± 0.02 eV
# N#CC(Br)C[N+](=O)[O-]
  C=C(Br)C#N.O=NO   barrier 2.03 ± 0.02 eV, ΔE = 0.64 ± 0.02 eV
  N#CC(CBr)[N+](=O)[O-]   barrier 2.50 ± 0.09 eV, ΔE = 0.09 ± 0.02 eV
  N#CC(Br)/C=[N+](\[O-])O   barrier 2.84 ± 0.02 eV, ΔE = 0.49 ± 0.02 eV  ([1,3] hydrogen shift)
  N#CC(Br)CON=O   barrier 2.86 ± 0.02 eV, ΔE = -0.02 ± 0.02 eV  ([1,2] shift of a group)
# CC1=C(N=C=O)C1
  CC1=C=NC(=O)C1   barrier 2.01 ± 0.02 eV, ΔE = 1.19 ± 0.02 eV  ([1,3] shift of a group)
  C=C1C/C1=N/C=O   barrier 2.22 ± 0.02 eV, ΔE = 0.73 ± 0.02 eV  ([1,5] hydrogen shift)
  CC1=CC/1=N\C=O   barrier 2.76 ± 0.02 eV, ΔE = 0.31 ± 0.02 eV  ([1,5] hydrogen shift)
  C=C=C(C)OC#N   barrier 2.83 ± 0.02 eV, ΔE = 0.43 ± 0.02 eV
  C=CC(=C)N=C=O   barrier 3.04 ± 0.02 eV, ΔE = -1.43 ± 0.02 eV
  C=C1CC12N=C2O   barrier 3.35 ± 0.02 eV, ΔE = 1.80 ± 0.02 eV
  OC1=NC2=C(C1)C2   barrier 4.74 ± 0.02 eV, ΔE = 1.39 ± 0.02 eV